Isomers by computed energy, kcal/mol (gas phase, no zero-point energy; best shapes found; machine-learned potential, ±0.6 kcal/mol)

isomer,energy
CC/C(Br)=C1/PCC1=O,0
CC/C(Br)=C/PC=C=O,7
CC/C(Br)=C\PC=C=O,8
C/C=C(/Br)C(=P)C(C)=O,9
CC/C(Br)=C1/PC=C1O,12
C[C@@H]1OC2=C(PC2)[C@@H]1Br,13
CC/C(Br)=C1/P2CC12O,25

---

isomer,energy
CC#CC(=N)C(C)C=O,0
CC=C=C1NOC=C1C,36
CC#CC1=C(C)CON1,37
C=C1CONC1=C=CC,44